Lowest calculated barriers found (electronic energies, gas phase; ±0.7 kcal/mol)

reaction, reaction energy, barrier (kcal/mol)
CCCC#C/C(O)=C(/C)N>>CCCC=C=C(O)C(C)=N  -1.6  42.9
CCCC#C/C(O)=C(/C)N>>C=C(N)C(O)=C=CCCC  +3.7  70.7